Calculated reaction path (electronic energies, gas phase; machine-learned potential, ±0.6 kcal/mol)

S/N=C1\CC=NOC1 → [S-]/[NH+]=C1\CC=NOC1 ([1,2] hydrogen shift)

Reactant (Å):
S -1.405 2.205 1.298
N -0.512 0.788 1.603
C -0.123 0.130 0.581
C -0.353 0.482 -0.855
C 0.425 -0.410 -1.774
N 1.416 -1.157 -1.469
O 1.761 -1.190 -0.108
C 0.638 -1.142 0.768
H -1.537 2.522 2.588
H -0.049 1.520 -1.030
H -1.420 0.438 -1.090
H 0.193 -0.405 -2.832
H -0.010 -1.998 0.553
H 1.034 -1.220 1.776

Transition state (Å), 48.6 kcal/mol above it:
S -1.565 2.448 1.185
N -0.629 0.971 1.472
C -0.175 0.211 0.554
C -0.366 0.499 -0.892
C 0.434 -0.440 -1.738
N 1.414 -1.172 -1.365
O 1.730 -1.123 0.005
C 0.590 -1.033 0.854
H -1.036 1.661 2.418
H -0.063 1.532 -1.096
H -1.428 0.452 -1.150
H 0.232 -0.497 -2.799
H -0.047 -1.909 0.688
H 0.967 -1.038 1.873

Product (Å), at 5.2 kcal/mol:
S -1.606 2.531 1.086
N -0.708 1.136 1.388
C -0.226 0.298 0.522
C -0.394 0.521 -0.926
C 0.433 -0.452 -1.706
N 1.405 -1.163 -1.279
O 1.687 -1.056 0.099
C 0.522 -0.927 0.905
H -0.529 0.925 2.363
H -0.100 1.550 -1.167
H -1.452 0.466 -1.203
H 0.258 -0.556 -2.769
H -0.107 -1.813 0.759
H 0.871 -0.899 1.935

Bond lengths, start to saddle to product (Å; atoms in order): S1-H9 1.33, 1.56, 2.32; N2-H9 2.24, 1.24, 1.01


CC(C)C(BN)NN → CC(C)C=N.NBN

Reactant (Å):
C -0.021 1.176 1.864
C -0.223 0.858 0.388
C -0.027 2.114 -0.455
C 0.730 -0.239 -0.085
B 0.563 -0.726 -1.590
N -0.691 -0.874 -2.172
N 0.641 -1.434 0.797
N -0.651 -2.048 0.699
H -0.702 1.963 2.187
H 1.001 1.522 2.036
H -0.183 0.295 2.482
H -1.250 0.502 0.258
H -0.210 1.928 -1.514
H 0.995 2.485 -0.352
H -0.701 2.906 -0.130
H 1.750 0.130 0.071
H 1.508 -1.100 -2.223
H -1.541 -0.610 -1.705
H -0.828 -1.244 -3.095
H 1.363 -2.089 0.522
H -0.708 -2.681 -0.093
H -0.790 -2.584 1.543

Transition state (Å), 32.3 kcal/mol above it:
C 0.185 1.423 1.949
C -0.167 0.910 0.555
C -0.097 2.040 -0.464
C 0.745 -0.224 0.120
B 0.103 -1.335 -1.159
N -0.951 -0.935 -2.073
N 0.804 -1.295 0.994
N -0.361 -2.375 -0.083
H -0.496 2.218 2.259
H 1.199 1.828 1.954
H 0.139 0.619 2.682
H -1.197 0.533 0.583
H -0.355 1.689 -1.462
H 0.916 2.447 -0.498
H -0.772 2.852 -0.195
H 1.702 0.101 -0.288
H 1.110 -1.729 -1.686
H -1.834 -0.592 -1.735
H -0.734 -0.569 -2.983
H 1.640 -1.848 0.811
H -0.382 -3.362 -0.324
H -1.174 -2.147 0.472

Product (Å), at -42.7 kcal/mol:
C -0.666 1.946 1.658
C -0.388 2.081 0.169
C 0.559 3.248 -0.120
C 0.187 0.825 -0.422
B 0.129 -3.568 -1.057
N -1.070 -2.841 -1.216
N 0.403 -0.225 0.263
N 0.925 -3.448 0.108
H -1.098 2.868 2.047
H 0.260 1.742 2.197
H -1.344 1.121 1.867
H -1.324 2.277 -0.367
H 0.740 3.366 -1.188
H 1.519 3.093 0.375
H 0.130 4.178 0.251
H 0.417 0.872 -1.491
H 0.499 -4.285 -1.936
H -1.444 -2.233 -0.508
H -1.645 -2.918 -2.032
H 0.797 -0.960 -0.320
H 1.759 -3.990 0.230
H 0.680 -2.906 0.922

Changing bonds at start, saddle and product (Å; atoms numbered as listed): C4-B5 1.59, 1.81, 4.44; N7-N8 1.43, 1.92, 3.27; B5-N8 2.91, 1.57, 1.42


C=N[C@]1(C)B[C@@H](C)SC1=O → C=C[BH-]1SC1(O)C(C)=[N+]=C

Reactant (Å):
C 0.774 2.240 2.014
N 1.226 1.148 1.550
C 0.361 0.264 0.793
C 0.672 -1.191 1.234
B 0.665 0.219 -0.736
C -0.606 0.032 -1.636
C -0.591 -1.254 -2.469
S -2.053 0.133 -0.538
C -1.157 0.431 0.975
O -1.711 0.679 2.013
H -0.259 2.572 1.918
H 1.464 2.882 2.550
H 1.741 -1.374 1.143
H 0.117 -1.922 0.645
H 0.380 -1.298 2.278
H 1.764 0.240 -1.184
H -0.656 0.886 -2.319
H -0.540 -2.133 -1.828
H -1.491 -1.336 -3.076
H 0.273 -1.257 -3.132

Transition state (Å), 53.8 kcal/mol above it:
C 0.678 2.237 1.897
N 1.271 1.431 1.117
C 0.537 0.308 0.576
C 1.190 -0.969 1.061
B 0.324 0.636 -1.081
C -0.466 -0.380 -1.993
C -0.921 -1.647 -1.656
S -1.409 1.599 -0.594
C -0.948 0.330 0.514
O -1.648 -0.713 0.636
H -0.374 2.147 2.180
H 1.244 3.065 2.310
H 2.219 -0.998 0.705
H 0.665 -1.854 0.719
H 1.211 -0.988 2.150
H 1.153 1.359 -1.538
H -0.886 0.050 -2.899
H -1.582 -1.202 -0.555
H -1.581 -2.177 -2.330
H -0.300 -2.270 -1.023

Product (Å), at 24.1 kcal/mol:
C 0.800 2.324 1.791
N 1.261 1.337 1.134
C 0.407 0.234 0.942
C 0.995 -1.057 1.413
B -0.106 0.734 -1.263
C -0.460 -0.405 -2.275
C -0.365 -1.730 -2.117
S -1.514 1.694 -0.423
C -0.880 0.312 0.463
O -1.652 -0.805 0.556
H -0.208 2.347 2.205
H 1.443 3.183 1.948
H 1.998 -1.158 1.005
H 0.380 -1.904 1.129
H 1.082 -1.036 2.500
H 0.933 1.304 -1.300
H -0.800 -0.053 -3.247
H -2.291 -0.771 -0.165
H -0.616 -2.416 -2.914
H -0.034 -2.171 -1.185

Changing bonds at start, saddle and product (Å; atoms numbered as listed): C3-B5 1.56, 1.70, 2.32; C6-S8 1.82, 2.60, 2.99; C7-H18 1.09, 1.36, 2.91; B5-S8 2.73, 2.04, 1.90; B5-C9 2.51, 2.06, 1.94; O10-H18 4.90, 1.29, 0.96